Isomers, calculated energies in kcal/mol (gas phase, electronic energies; best shapes found; ±0.6 kcal/mol)

C[C@]1(O)O[C@@H](CN)C[C@@]1(C)S < CC(=O)[C@](C)(S)C[C@@H](O)CN < CC(=S)[C@@](C)(O)O[C@H](C)CN < C=C(O)[C@](C)(S)C[C@@H](O)CN
0, 9, 19, 22

---

CC(C)(C)C1=[O+]C([N+](=O)[O-])C=C1 < CC(C)CC1=[O+]C([N+](=O)[O-])C=C1 < CC(C)(C)C1C=CC([N+](=O)[O-])=[O+]1
0, 2, 12

---

CCC1=C(C)CCCC1=S < CCC1=C(C)CCC=C1S < CC1CCCC(=S)C12CC2 < C=CC/C(C)=C(\C=S)CC
0, 8, 13, 28

---

C=CC1=NCCN=C1 < C1=NC=C2CCN2C1 < C1=NCCN2CC=C12 < C1=NCC=[N+]2CC[C-]12 < CC/N=C\C1=CC=N1
0, 14, 21, 31, 60

---

CP(Cl)C#CCBr ≈ C=C=C(Br)P(C)Cl < CP=C=C(Cl)CBr < CP1=C(Cl)C=1CBr < CP(Cl)#C/C=C\Br
0, 0, 18, 21, 34

---

CC1=C(C)C(=S)C(C)(CO)O1 < C[C@@H]1C(=S)[C@@]2(C)CO[C@]1(C)O2 < CC1=C(S)[C@@]2(C)CO[C@]1(C)O2 < C=C1O[C@](C)(CO)C(=S)[C@H]1C < C=C1OC[C@@](C)(O)C(=S)[C@H]1C < C=C[C@]1(C)OC[C@](C)(C=S)O1
0, 7, 14, 18, 24, 31

---

Cc1noc(=O)s1 < O=C(O)SC1C=N1 < O=C1ON2CC2S1
0, 16, 35

---

C=CC(=N)CC=S < C1=C2NCC2SC1 < S/C=C/C1=CCN1 < S=CCC1=CCN1 < S[C@@H]1C[C@]12C=CN2 < SC1CC2=CCN21
0, 8, 16, 20, 31, 47

---

CC(OS(C)(=O)=O)P(C)C < CC1OS(C)(=O)(O)CP1C < C=S(=O)(O)OC(C)P(C)C
0, 45, 49

---

C/C=C/C(=O)OC < C=C(C)C(=O)OC < COC1(O)C=C1C < COC1=CC1(C)O
0, 1, 57, 62